Computed activation energies (electronic energies, gas phase; relative to separate molecules)

Reactions of CC(=O)/C=C/CC#N.[SiH4]

| product | barrier (kJ/mol) |
|---|---|
| C/C(=C/CCC#N)O[SiH3] | 120 ± 3 |
| C/C(O)=C/C([SiH3])CC#N | 169 ± 3 |
| CC(=O)C([SiH3])CCC#N | 200 ± 3 |
| C[C@]1(O[SiH3])C[C@@H]1CC#N | 217 ± 3 |
| CC(=O)/C=C/C/C=N/[SiH3] | 228 ± 3 |
| C/C(=C\CCC#N)O[SiH3] | 241 ± 3 |
| CC(O)([SiH3])/C=C/CC#N | 244 ± 9 |

---

Reactions of CC(=O)/C=C\N.[SiH4]

| product | barrier (kJ/mol) |
|---|---|
| CC(/C=C\N)O[SiH3] | 195 ± 2 |
| CC(=O)C([SiH3])CN | 256 ± 2 |
| C/C(=C\CN)O[SiH3] | 276 ± 2 |

---

Reactions of CC(=O)/C=C/c1ccco1.[SiH4]

| product | barrier (kJ/mol) |
|---|---|
| CC(=O)/C=C/C1([SiH3])C=CCO1 | 168 ± 3 |
| CC(=O)/C=C/[C@H]1C=C[C@H]([SiH3])O1 | 176 ± 3 |
| CC(=O)C([SiH3])Cc1ccco1 | 239 ± 3 |
| C/C(=C\Cc1ccco1)O[SiH3] | 247 ± 3 |
| CC(=O)C([SiH3])/C=C1/CC=CO1 | 259 ± 3 |

---

Reactions of C=CC(=O)CC(=C)C.[SiH4]

| product | barrier (kJ/mol) |
|---|---|
| C=C(C)C/C(=C/C)O[SiH3] | 115 ± 3 |
| C=CC(CC(=C)C)O[SiH3] | 144 ± 3 |
| C=C(C)C/C(O)=C/C[SiH3] | 158 ± 3 |
| C=C(C)CC(=O)C(C)[SiH3] | 186 ± 3 |

---

Reactions of C#CCC(=O)C=C.[SiH4]

| product | barrier (kJ/mol) |
|---|---|
| C#CC/C(=C/C)O[SiH3] | 107 ± 2 |
| C=CC1(O[SiH3])CC1=C | 142 ± 2 |
| C#CC/C(O)=C/C[SiH3] | 153 ± 2 |
| C#CCC(=O)C(C)[SiH3] | 176 ± 2 |
| CC1C(=O)C/C1=C/[SiH3] | 203 ± 2 |

---

Reactions of C=CC(=O)CC(=O)OC.[SiH4]

| product | barrier (kJ/mol) |
|---|---|
| C/C=C(/CC(=O)OC)O[SiH3] | 107 ± 3 |
| C=CC(CC(=O)OC)O[SiH3] | 156 ± 3 |
| COC(=O)C/C(O)=C/C[SiH3] | 157 ± 3 |
| COC(=O)CC(=O)C(C)[SiH3] | 189 ± 9 |
| CO[C@]1(O[SiH3])CC(=O)[C@H]1C | 199 ± 3 |

---

Reactions of C=CC(=O)CCCO.[SiH4]

| product | barrier (kJ/mol) |
|---|---|
| C/C=C(/CCCO)O[SiH3] | 117 ± 3 |
| C=CC(CCCO)O[SiH3] | 149 ± 3 |
| OCCC/C(O)=C/C[SiH3] | 161 ± 3 |
| CC([SiH3])C(=O)CCCO | 200 ± 3 |
| OCCCC1(O[SiH3])CC1 | 218 ± 3 |

---

Reactions of CC(=O)/C=C/CCO.CN(C)C

| product | barrier (kJ/mol) |
|---|---|
| C/C(O)=C/C(CCO)CN(C)C | 214 ± 4 |